Computed reactions and their energies (gas phase, electronic energies; products apart; closed-shell steps only; ±0.8 kcal/mol)

reactant: C[C@]1(S)[C@H]([SH:3])[B:2](N)OC(N)=[N:1]1
product: CC1(S)C2[B-:2](N)(OC(N)=[NH+:1]1)[S:3]2
bonds: broken S3-H4; formed N1-H4, B2-S3
reaction energy: +12.8 kcal/mol

reactant: C[C@]1([SH:1])[C@H](S)[B:3](N)OC(N)=[N:2]1
product: CC12C(S)[B-:3](N)(OC(N)=[NH+:2]1)[S:1]2
bonds: broken S1-H4; formed S1-B3, N2-H4
reaction energy: +11.0 kcal/mol

reactant: C[C@@:1]1([SH:2])N=C(N)OB(N)[C@H:3]1S
product: C[C:1]1=[C:3](S)B(N)OC(N)=N1.[SH2:2]
bonds: broken C1-S2, C3-H4; formed S2-H4
reaction energy: +5.7 kcal/mol

reactant: C[C@]1(S)[C@H](S)B(N)OC([NH2:2])=[N:1]1
product: C[C@]1(S)[C@H](S)B(N)OC(=[NH:2])[NH:1]1
bonds: broken N2-H3; formed N1-H3
reaction energy: +2.7 kcal/mol

reactant: C[C@@]1(S)N=[C:1]([NH2:2])[O:3]B(N)[C@H]1S
product: C[C@@](S)(N=[C:1]=[NH:2])[C@H](S)B(N)[OH:3]
bonds: broken C1-O3, N2-H4; formed O3-H4
reaction energy: +21.1 kcal/mol

reactant: C[C@@]1(S)N=[C:1](N)[O:2]B(N)[C@H]1[SH:3]
product: C[C@@]1(S)N=[C:1](N)[S:3][C@@H]1B(N)[OH:2]
bonds: broken C1-O2, S3-H4; formed C1-S3, O2-H4
reaction energy: -5.4 kcal/mol

---

reactant: CC[CH:2]([CH3:1])[S:3]C
product: CC[CH:2]=[CH2:1].C[SH:3]
bonds: broken C1-H4, C2-S3; formed S3-H4
reaction energy: +24.4 kcal/mol

reactant: CC(C[CH3:1])[S:2][CH3:3]
product: CC(C[CH2:1][CH3:3])[SH:2]
bonds: broken C1-H4, S2-C3; formed C1-C3, S2-H4
reaction energy: -1.3 kcal/mol